[1,5] shift of a group, calculated (gas phase, no zero-point energy; closed-shell steps only)

reaction energy in kcal/mol
CC1C=CC=C(N)C1(Cl)Cl | C[C@H]1C(Cl)=C(N)C=C[C@H]1Cl | -3.3 ± 0.7
CC/C=C/C(C)=C1CC1 | C=C1CC(CC)C=C1C | -35.1 ± 0.4
C=C=C(OC)/C(N)=C/SN | C=C(N)/C(OC)=C(/N)C=S | -28.5 ± 0.7
CC1=C(C)N(N)C=CC=N1 | CC1=NC=CC(N)N=C1C | -31.9 ± 0.7
C/C(N=C=N)=C(\C)OCCO | CC(=O)/C(C)=N\C(=N)CCO | -19.0 ± 0.8
CC(=C=C=O)OC=O | CC(=O)C#COC=O | 15.4 ± 0.3
CC1=C([SiH3])C(C)C=N1 | CC1=NC=CC1(C)[SiH3] | -0.8 ± 0.6
S=C=NC1=CC12CC2 | S=C1CCC2=CC2=N1 | -8.2 ± 0.6
CCC(=O)/C=C\OC | CC/C(=C/C=O)OC | 3.1 ± 0.3
C=C1C(N)=C[C@H]2C[C@@H]12 | NC1=C2CC2CC=C1 | 21.3 ± 0.6
CC1=CC(Br)=NCSC1 | C=N/C(Br)=C\C1(C)CS1 | 17.3 ± 0.6
CCC(=O)C1=CN(C)C1 | CCC1=C(/C=N/C)CO1 | 6.5 ± 0.6